Loss of methanethiol, calculated (gas phase, electronic energies; products apart; closed-shell steps only; from a machine-learned potential, ±0.6 kcal/mol)

barrier, reaction energy in kcal/mol
CCC(SC)SCN | C/C=C/SCN.CS | 65.2 | +21.4
CSC(O)C#CCS | CS.O=CC#CCS | 50.1 | +14.8
CS[C@]1(C)N[C@@H]1C | CC1=NC1C.CS | 66.2 | +26.7
CSPCC(C)CN | CC(C=P)CN.CS | 65.6 | +36.2
C=C([SiH3])C(N)SC | C=C([SiH3])C=N.CS | 50.1 | +16.0
CS[C@]1(C)N[C@@H]1C | C=C1NC1C.CS | 76.8 | +34.4
CSC(N)(NCO)OCCl | CS.N=C(NCO)OCCl | 34.7 | +5.5